Loss of formic acid: 4 computed examples (gas phase, electronic energies; closed-shell steps only)

(barrier; kcal/mol)
- N#CNC(S)C(=O)O → N#CNC=S.O=CO: 81.8 ± 0.6
- C=CCNC(S)C(=O)O → C=CCNC=S.O=CO: 73.7 ± 0.6
- CN(C)C(Nc1ccc(F)cc1)C(=O)O → CN(C)/C=N\c1ccc(F)cc1.O=CO: 101.1 ± 2.3
- O=C=C=C(CS)OCO → O=CC#CCS.O=CO: 50.0 ± 0.6